Easiest reactions found, calculated (gas phase, no zero-point energy; products apart, ions in contact; closed-shell steps only; machine-learned potential)

Reactions of FC(=S)C(F)CN1CC1

| product | barrier (kcal/mol) | reaction energy (kcal/mol) | kind |
|---|---|---|---|
| F[C@@H]1CN2CCS[C@@]12F | 61.8 ± 2.1 | -23.3 ± 0.6 |  |
| F.FC(=S)/C=C/N1CC1 | 63.4 ± 0.6 | 6.3 ± 0.6 | loss of hydrogen fluoride |
| F/C(S)=C(\F)CN1CC1 | 66.3 ± 0.6 | 10.3 ± 0.6 | [1,3] hydrogen shift |
| F.FC(=C=S)CN1CC1 | 68.0 ± 0.6 | 27.8 ± 0.6 | loss of hydrogen fluoride |
| CC/N=C/C(F)C(F)=S | 69.1 ± 2.1 | -16.2 ± 0.6 |  |
| CC/N=C\C(F)C(F)=S | 71.5 ± 2.1 | -12.8 ± 0.6 |  |

---

Reactions of O=C1NCC1[N+](=O)[O-]

| product | barrier (kcal/mol) | reaction energy (kcal/mol) | kind |
|---|---|---|---|
| O=C1NCC=[N+]([O-])O1 | 45.2 ± 0.6 | -3.3 ± 0.6 | [1,3] shift of a group |
| O=C=NC/C=[N+](/[O-])O | 51.6 ± 0.6 | 4.7 ± 0.6 |  |
| C=[NH+]C(=O)C=[N+]([O-])[O-] | 53.1 ± 0.6 | 19.4 ± 0.6 | ring opening |
| O=C1NC/C1=[N+](\[O-])O | 60.9 ± 0.6 | 14.3 ± 0.6 | [1,3] hydrogen shift |
| O=NOC1CNC1=O | 66.3 ± 0.6 | 0.7 ± 0.6 | [1,2] shift of a group |
| O=C1ON2ONCC12 | 74.0 ± 0.6 | 28.9 ± 0.6 |  |

---

Reactions of C=C(ON)N(C)C1CO1

| product | barrier (kcal/mol) | reaction energy (kcal/mol) | kind |
|---|---|---|---|
| C=C(ON)N(C)CC=O | 39.6 ± 0.6 | -18.2 ± 0.6 |  |
| C/C(O[NH-])=[N+](/C)C1CO1 | 40.6 ± 0.7 | 25.1 ± 0.6 | [1,4] hydrogen shift |
| C=C(ON)/[N+](C)=C\C[O-] | 41.9 ± 0.6 | 24.8 ± 0.6 | ring opening |
| C=C(ON)N(C)C(C)=O | 60.5 ± 2.1 | -40.3 ± 0.6 |  |
| C=C=[N+](C)C1CO1.N[O-] | 70.7 ± 2.1 | 67.0 ± 2.1 | dissociation |
| CN1[C@@H]2O[C@@H]2[C@@]1(C)ON | 76.8 ± 0.6 | 1.7 ± 0.6 |  |

---

Reactions of O=C1CCN1

| product | barrier (kcal/mol) | reaction energy (kcal/mol) | kind |
|---|---|---|---|
| C=C.N=C=O | 53.4 ± 0.3 | 10.8 ± 0.3 | retro-[2+2] cycloaddition |
| C=[NH+]C(=C)[O-] | 54.9 ± 0.4 | 36.0 ± 0.4 | ring opening |
| OC1=NCC1 | 63.5 ± 0.3 | 15.8 ± 0.4 | [1,3] hydrogen shift |
| NCC=C=O | 82.3 ± 0.3 | 16.1 ± 0.3 |  |
| OC1=CCN1 | 88.2 ± 0.4 | 32.2 ± 0.4 | [1,3] hydrogen shift |
| CCN=C=O | 97.9 ± 0.4 | -9.3 ± 0.4 |  |

---

Reactions of C=CC[C@@H]1C(=O)N[C@H]1NC(C)=O

| product | barrier (kcal/mol) | reaction energy (kcal/mol) | kind |
|---|---|---|---|
| C=CCC=C=O.CC(=O)NC=N | 57.8 ± 0.8 | 30.9 ± 0.8 | retro-[2+2] cycloaddition |
| CC(=O)N[C@H]1[C@@H]2C[C@H](C)N1C2=O | 77.3 ± 0.8 | 13.7 ± 0.8 |  |
| C=CC[C@H]1[C@H](NC(C)=O)N1C=O | 97.3 ± 0.9 | 22.9 ± 0.8 |  |
| C=CCCC(N=C=O)NC(C)=O | 98.9 ± 0.8 | -4.7 ± 0.8 |  |

---

Reactions of CNC1CCC=C1Br

| product | barrier (kcal/mol) | reaction energy (kcal/mol) | kind |
|---|---|---|---|
| C[NH2+]C1CC=C[C-]1Br | 53.5 ± 0.6 | 48.0 ± 0.6 | [1,4] hydrogen shift |
| C/N=C/CC/C=C/Br | 74.8 ± 0.6 | 12.1 ± 0.6 |  |
| CN1[C@@H]2CCC[C@@]21Br | 77.1 ± 0.6 | 8.7 ± 0.6 |  |
| C=C/C(Br)=C(\C)NC | 88.8 ± 2.1 | 7.8 ± 0.6 |  |
| CC/C=C(Br)\C=N\C | 101.1 ± 0.6 | 10.1 ± 0.6 |  |

---

Reactions of C#CCC1CC(=O)N1

| product | barrier (kcal/mol) | reaction energy (kcal/mol) | kind |
|---|---|---|---|
| C#CCC=C.N=C=O | 52.0 ± 0.6 | 12.3 ± 0.6 | retro-[2+2] cycloaddition |
| C#CCC=N.C=C=O | 58.7 ± 0.6 | 35.0 ± 0.6 | retro-[2+2] cycloaddition |
| C=C=CC(=O)CC=N | 68.2 ± 0.6 | 6.1 ± 0.6 |  |
| C#CCC(C)N=C=O | 99.3 ± 0.6 | -8.9 ± 0.6 |  |

---

Reactions of N=C1COCCC1(Cl)Br

| product | barrier (kcal/mol) | reaction energy (kcal/mol) | kind |
|---|---|---|---|
| Cl.N=C1COCC=C1Br | 60.5 ± 0.6 | 12.2 ± 0.6 | loss of hydrogen chloride |
| C=C(N)C(Cl)(Br)CC=O | 65.7 ± 0.6 | 3.9 ± 0.6 |  |
| C=CC(Cl)(Br)C(=N)CO | 77.8 ± 0.6 | 12.3 ± 0.6 |  |
| N#CCOCCC(Cl)Br | 93.2 ± 0.7 | 3.8 ± 0.6 |  |
| ClC1(Br)C=NCOCC1 | 94.1 ± 2.2 | 8.9 ± 0.6 |  |
| COCCC(Cl)(Br)C#N | 103.8 ± 0.7 | 12.8 ± 0.6 |  |

---

Reactions of NCC1=CC1(O)S

| product | barrier (kcal/mol) | reaction energy (kcal/mol) | kind |
|---|---|---|---|
| C=C(CN)C(=O)S | 33.3 ± 0.5 | -46.8 ± 0.5 |  |
| C=C(CN)C(O)=S | 36.2 ± 0.5 | -45.6 ± 0.5 |  |
| NC/C=C/C(=O)S | 36.9 ± 0.5 | -47.1 ± 0.5 |  |
| NCC1=CC1=S.O | 37.4 ± 0.5 | 2.4 ± 0.5 | loss of water |
| NCC1=CC1=O.S | 37.9 ± 0.5 | 5.1 ± 0.5 | loss of hydrogen sulfide |
| NCC1(O)C=C1S | 49.9 ± 0.5 | -3.5 ± 0.5 | [1,3] shift of a group |

---

Reactions of COC[C@@H]1C(=O)N[C@@H]1C

| product | barrier (kcal/mol) | reaction energy (kcal/mol) | kind |
|---|---|---|---|
| C/C=C\COC.N=C=O | 53.8 ± 0.6 | 12.0 ± 0.6 | retro-[2+2] cycloaddition |
| C/C=[NH+]\C([O-])=C\COC | 54.2 ± 0.6 | 37.8 ± 0.6 | ring opening |
| COCCC(C)N=C=O | 96.6 ± 0.6 | -10.1 ± 0.6 |  |

---

Reactions of C#CC[C@@H]1C(=O)N[C@H]1COC

| product | barrier (kcal/mol) | reaction energy (kcal/mol) | kind |
|---|---|---|---|
| C#CC/C=C/COC.N=C=O | 53.1 ± 0.8 | 11.4 ± 0.8 | retro-[2+2] cycloaddition |
| C#CCC=C=O.COCC=N | 66.4 ± 0.8 | 39.1 ± 0.8 | retro-[2+2] cycloaddition |
| C=C=COC1=CC(COC)N1 | 67.9 ± 0.8 | 43.2 ± 0.8 | [3,3] sigmatropic shift |
| C=C=C.COCC1=CC(=O)N1 | 68.4 ± 0.8 | 38.2 ± 0.8 |  |
| COC[C@@H]1N[C@@H]2OC=C=C[C@@H]12 | 98.0 ± 0.8 | 58.3 ± 0.8 |  |
| C#CCCC(COC)N=C=O | 99.8 ± 0.8 | -9.1 ± 0.8 |  |
| C#CCCC(=O)/N=C/COC | 120.9 ± 0.8 | 5.2 ± 0.8 |  |

---

Reactions of CC1CNC1=O

| product | barrier (kcal/mol) | reaction energy (kcal/mol) | kind |
|---|---|---|---|
| C=CC.N=C=O | 53.0 ± 0.4 | 10.1 ± 0.4 | retro-[2+2] cycloaddition |
| C=[NH+]/C([O-])=C\C | 59.2 ± 2.0 | 40.1 ± 0.5 | ring opening |
| CC1CN=C1O | 63.6 ± 0.4 | 15.9 ± 0.4 | [1,3] hydrogen shift |
| CC(=C=O)CN | 82.0 ± 0.4 | 17.4 ± 0.4 |  |
| CC1=C(O)NC1 | 89.0 ± 0.4 | 31.3 ± 0.4 | [1,3] hydrogen shift |